Isomers, calculated energies in kJ/mol (gas phase, no zero-point energy; best shapes found; ±3 kJ/mol)

C=C=CCSC(=S)CCl < C=C1CC1SC(=S)CCl < S=C(CCl)SCC1=CC1 < S/C(=C/Cl)SCC1=CC1
0, 23, 82, 119

CC[C@@](C)(N)C[C@@H](C)Br < CC(Br)CC(C)(C)CN < CCC(C)(N)CCCBr
0, 5, 6